Lowest calculated barriers found (gas phase, no zero-point energy; reactants and products apart; closed-shell steps only; machine-learned potential)

B/C(O)=C/C.C#COC

| product | barrier (eV) | reaction energy (eV) |
|---|---|---|
| BC(O)(C=C)C(=C)OC | 1.52 ± 0.03 | -1.63 ± 0.03 |

CC1=CCC(S)(C(N)=O)C1

| product | barrier (eV) | reaction energy (eV) |
|---|---|---|
| C[C@@]12C=C[C@@](S)(C1)[C@]2(N)O | 3.10 ± 0.03 | 1.95 ± 0.03 |
| C[C@@]12CC[C@@](S)(C1)C(=N)O2 | 3.13 ± 0.03 | 0.26 ± 0.03 |
| CC(C)=CCC(=S)C(N)=O | 3.20 ± 0.03 | 0.60 ± 0.03 |
| C/C=C(/C)CC(=S)C(N)=O | 3.22 ± 0.03 | 0.65 ± 0.03 |
| C[C@@H]1C[C@]2(S)C[C@H]1NC2=O | 3.32 ± 0.03 | -0.19 ± 0.03 |
| CC1=CCC(S)=C1.NC=O | 3.82 ± 0.03 | 1.03 ± 0.03 |

C/C=C(O)/C(N)=C/Br

| product | barrier (eV) | reaction energy (eV) |
|---|---|---|
| C[C@@H]1C(O)=C(N)[C@H]1Br | 1.57 ± 0.02 | 0.28 ± 0.02 |
| C/C=C(\[O-])C(=[NH2+])CBr | 1.58 ± 0.02 | 0.55 ± 0.02 |
| C[C@@H]1C([O-])=C([NH3+])[C@H]1Br | 2.87 ± 0.02 | 1.26 ± 0.02 |
| C=C/C(O)=C(/N)CBr | 3.18 ± 0.03 | 0.00 ± 0.02 |
| C#CC.N=C=CBr.O | 4.82 ± 0.03 | 2.92 ± 0.02 |

CP(C)C1CN1.[CH2-][S+](C)C

| product | barrier (eV) | reaction energy (eV) |
|---|---|---|
| CP(C)C1(C)CN1.CSC | 1.93 ± 0.03 | -2.34 ± 0.03 |

CC#CC1=COCC1

| product | barrier (eV) | reaction energy (eV) |
|---|---|---|
| CC#CC1(C=O)CC1 | 2.37 ± 0.09 | 0.28 ± 0.01 |
| C=C=C=C1CCOC1 | 3.37 ± 0.01 | 0.70 ± 0.01 |

C=C(C)C(S)C(=C)N

| product | barrier (eV) | reaction energy (eV) |
|---|---|---|
| C=C(C)[C@@H]1S[C@]1(C)N | 1.52 ± 0.02 | -0.28 ± 0.02 |
| C=C(N)C1SC1(C)C | 2.16 ± 0.02 | -0.36 ± 0.02 |
| CC1=CC(N)(S)CC1 | 2.21 ± 0.02 | -0.72 ± 0.02 |
| C=C(C)C(S)C(C)=N | 2.88 ± 0.02 | -0.19 ± 0.02 |
| C#CC.C/C(N)=C\S | 3.00 ± 0.02 | 1.47 ± 0.02 |
| C[C@@H]1CCC(=N)[C@H]1S | 3.22 ± 0.09 | -0.88 ± 0.02 |
| C#CN.CC(C)=CS | 3.24 ± 0.02 | 1.76 ± 0.02 |
| C=C(N)C=S.C=CC | 3.27 ± 0.02 | 0.76 ± 0.02 |

CC#COC(S)NCO

| product | barrier (eV) | reaction energy (eV) |
|---|---|---|
| CC=C=O.OCNC=S | 0.49 ± 0.03 | -1.22 ± 0.03 |
| CC=C=O.OC/N=C\S | 0.88 ± 0.03 | -0.61 ± 0.03 |
| CC#COC([S-])[NH2+]CO | 1.63 ± 0.03 | 0.84 ± 0.03 |
| C=NC(S)OC#CC.O | 2.47 ± 0.03 | 0.76 ± 0.03 |

C[C@@H]1CCC(=S)[C@@H]1Br

| product | barrier (eV) | reaction energy (eV) |
|---|---|---|
| CC1CCC(S)=C1Br | 2.26 ± 0.03 | 0.00 ± 0.02 |
| CC1(Br)CCC(=S)C1 | 2.55 ± 0.02 | -0.13 ± 0.02 |
| C=CCC/C(S)=C/Br | 2.59 ± 0.03 | 0.98 ± 0.02 |
| C[C@@H]1CC=C(S)[C@@H]1Br | 2.66 ± 0.02 | 0.03 ± 0.02 |
| C=C(C)C(Br)C(=C)S | 3.07 ± 0.09 | 0.89 ± 0.02 |